Loss of hydrogen bromide: 6 computed examples (electronic energies, gas phase; products apart; closed-shell steps only; machine-learned potential, ±0.6 kcal/mol)

barrier, reaction energy in kcal/mol
CONC(C)C(=N)Br>>Br.CONC(C)C#N  33.5  7.4
CC(O)(Br)CS>>Br.CC(=O)CS  26.8  13.4
FC(F)[C@H]1C[C@@H]1/C=C/Br>>Br.C#C[C@H]1C[C@@H]1C(F)F  73.3  30.2
CC(C)(Br)CO>>Br.CC1(C)CO1  54.5  31.9
C[C@@H]1[C@@H](Br)CC[C@H]1C#N>>Br.CC1=CCCC1C#N  51.5  17.9
C=C=C(F)C(Br)COC>>Br.C#C/C(F)=C\COC  47.1  17.6